[3,3] sigmatropic shift, calculated reaction energy (gas phase, electronic energies; machine-learned potential, ±0.7 kcal/mol)

reaction energy in kcal/mol
C#COC/C=C(/C)CO → C=CC(C)(C=C=O)CO: -40
C=C(O)C(NC)S/C=C\C → CN/C=C(\O)CC(C)C=S: -1
N#CC#CP(F)OC1=CC1 → N#CC(=C=PF)C1CC1=O: -12
C=NC(=S)C(C)=C=CC → CC#CC(C)CN=C=S: -16
C=C(N)C(O)(F)OC(C)=S → CC(=O)SC/C(N)=C(/O)F: -5
C=CCN(C)C(=C)C → C=CCC/C(C)=N\C: -7
C=C[C@H](O)[C@@H]1C=CN(C)C1=O → CN1C(=O)C=CC1C/C=C/O: -2
C=N[C@]12O[C@@]1(C)COC2=C=S → CC12COC#CSC/N=C/1O2: 27
C/C=N/C(O)(Br)CC(C)=O → C=C(C)OC(C)/N=C(\O)Br: 19
N=C1C(=O)[C@H]2N=C(Cl)[C@@]12N → N[C@]12C=N[C@@]1(Cl)NC2=C=O: 17